Lowest calculated barriers found (electronic energies, gas phase; products apart; closed-shell steps only; from a machine-learned potential)

product, barrier, reaction energy (kcal/mol)

C=C/N=C(/Cl)C=O
ClC1=COCC=N1	24.5 ± 0.5	-2.8 ± 0.5  (ring closure (ring of 6))
O=CC1(Cl)CC=N1	33.1 ± 0.5	4.3 ± 0.5  (ring closure (ring of 4))
C/C=N\C(Cl)=C=O	35.8 ± 0.5	6.4 ± 0.5  ([1,5] hydrogen shift)
C=C=N/C(Cl)=C\O	42.8 ± 0.5	8.6 ± 0.5  ([1,5] hydrogen shift)
O=C1CC=NC1Cl	45.6 ± 0.5	-21.2 ± 0.5

---

CC[C@@H](N)/C=C(\N)[C@@H](C)CO
C/C=C(/N)CC(N)CC.C=O	41.1 ± 0.8	21.9 ± 0.8  (loss of formaldehyde)
CC/C=C/C(N)=C(\C)CO.N	76.0 ± 0.8	15.5 ± 0.8  (loss of ammonia)
C=O.CC/C(N)=C/C(N)CC	91.6 ± 0.8	19.7 ± 0.8  (loss of formaldehyde)

---

CCC(C)(CCF)NC(C)C
CC(C)N.CC/C(C)=C\CF	62.5 ± 0.8	14.9 ± 0.8
C=CC.CCC(C)(N)CCF	68.3 ± 0.8	16.9 ± 0.8  (loss of propene)
C=C(CC)NC(C)C.CCF	87.8 ± 0.8	13.6 ± 0.8
CC/C(C)=N\C(C)C.CCF	98.7 ± 0.8	10.2 ± 0.8
C/C(=C\CF)NC(C)C.CC	100.8 ± 0.8	13.3 ± 0.8  (loss of ethane)
C.C/C=N/C(C)(CC)CCF	101.5 ± 0.8	10.2 ± 0.8  (loss of methane)

---

COC#C[C@@H](C)O[C@H](C)O
CC(=O)O.CC=C=COC	41.4 ± 0.4	-20.0 ± 0.4  (loss of acetic acid)
CC=O.COC#CC(C)O	46.4 ± 0.4	14.4 ± 0.4  (loss of acetaldehyde)
CC(=C=O)[C@@H](C)O[C@H](C)O	58.5 ± 2.1	-41.1 ± 0.4  ([1,3] shift of a group)
COC1=C[C@@H](C)O[C@@H](O)C1	70.3 ± 0.5	-44.3 ± 0.4
C=CO.COC#CC(C)O	70.4 ± 0.4	23.6 ± 0.4
COC1=C[C@@H](C)O[C@H](C)O1	72.1 ± 0.5	-40.0 ± 0.4

---

C=C1[C@@H](CO)C[C@H](F)[C@@]1(C)O
C[C@@]12O[C@]1(C)[C@@H](F)C[C@@H]2CO	63.7 ± 0.8	4.2 ± 0.8
C=C1C(=C)[C@@H](F)C[C@@H]1CO.O	71.1 ± 0.8	16.5 ± 0.8  (loss of water)
C=C1C[C@H](F)[C@@](C)(O)C1=C.O	73.0 ± 0.8	11.2 ± 0.8  (loss of water)
C=C1CC[C@H](F)[C@@]1(C)O.C=O	94.2 ± 0.8	22.1 ± 0.8  (loss of formaldehyde)

---

C=C(C#CC(=C)CC)CC
CCC(C)=C=C1C=C1CC	87.7 ± 0.5	37.9 ± 0.4
C#CC(=C)CC.C#CCC	125.8 ± 0.4	42.5 ± 0.4